Calculated reactions, lowest barriers found (electronic energies, gas phase; reactants and products apart; closed-shell steps only)

CC(=C=N)CBr.O[C@@H]1[C@@H]2CS[C@H]12
1. C[C@@H](CBr)C(=N)O[C@@H]1[C@@H]2CS[C@@H]21; energy change -148 ± 4 kJ/mol   barrier 186 ± 4 kJ/mol  (addition)


CO[SiH2]C(C)(F)Br
1. CO[Si@@H](Br)[C@H](C)F; energy change -147 ± 2 kJ/mol   barrier 172 ± 2 kJ/mol
2. Br.C=C(F)[SiH2]OC; energy change +88 ± 2 kJ/mol   barrier 217 ± 2 kJ/mol  (loss of hydrogen bromide)
3. CO[SiH2]C(F)CBr; energy change +22 ± 2 kJ/mol   barrier 313 ± 2 kJ/mol
4. CO/[SiH]=C(/C)Br.F; energy change +141 ± 2 kJ/mol   barrier 327 ± 2 kJ/mol  (loss of hydrogen fluoride)
5. CO/[SiH]=C(\C)Br.F; energy change +148 ± 2 kJ/mol   barrier 338 ± 2 kJ/mol  (loss of hydrogen fluoride)


CC[C@H]1C[C@H](O)C1
1. CCC1C=CC1.O; energy change +75 ± 1 kJ/mol   barrier 311 ± 1 kJ/mol  (loss of water)
2. CCC(C)/C=C/O; energy change -24 ± 1 kJ/mol   barrier 328 ± 8 kJ/mol


CC(OCO)C(C)(C)N
1. C=O.CC(O)C(C)(C)N; energy change +64 ± 3 kJ/mol   barrier 197 ± 3 kJ/mol  (loss of formaldehyde)
2. C=CC(C)(C)N.OCO; energy change +76 ± 3 kJ/mol   barrier 288 ± 3 kJ/mol
3. C=O.CC(=O)C(C)(C)N.[H][H]; energy change +158 ± 3 kJ/mol   barrier 292 ± 3 kJ/mol
4. CC(=O)C(C)(C)N.CO; energy change +36 ± 3 kJ/mol   barrier 331 ± 3 kJ/mol  (loss of methanol)
5. C.CC(=N)C(C)OCO; energy change +58 ± 3 kJ/mol   barrier 371 ± 9 kJ/mol  (loss of methane)
6. CCC(C)(C)N.O=CO; energy change -35 ± 3 kJ/mol   barrier 374 ± 9 kJ/mol  (loss of formic acid)
7. CC(C)=N.CCOCO; energy change +75 ± 3 kJ/mol   barrier 430 ± 3 kJ/mol
8. C.C/C(N)=C(/C)OCO; energy change +79 ± 3 kJ/mol   barrier 460 ± 3 kJ/mol  (loss of methane)


CC1=NC(=S)C[C@@H](C)[C@H]1C
1. CC1=C(C)C(C)CC(S)=N1; energy change -4 ± 3 kJ/mol   barrier 233 ± 3 kJ/mol  ([1,5] hydrogen shift)
2. CC1=NC(S)=C[C@@H](C)[C@H]1C; energy change +17 ± 3 kJ/mol   barrier 249 ± 3 kJ/mol  ([1,3] hydrogen shift)
3. C[C@@H]1[C@H](C)[C@@H]2SC2=N[C@@H]1C; energy change +115 ± 3 kJ/mol   barrier 281 ± 3 kJ/mol


C/C=C1/C=CO1.NC(N)=CC=O
1. CC[C@@]1([C@@H](C=O)C(=N)N)C=CO1; energy change -80 ± 4 kJ/mol   barrier 154 ± 4 kJ/mol  (addition)
2. C[C@@H]1C2=C[C@H](O2)[C@H](C=O)C1(N)N; energy change +93 ± 4 kJ/mol   barrier 190 ± 4 kJ/mol  ([4+2] cycloaddition)


CPN(C)CS
1. CP[NH+](C)C[S-]; energy change +87 ± 2 kJ/mol   barrier 130 ± 2 kJ/mol  ([1,3] hydrogen shift)
2. C=NC.CPS; energy change +47 ± 2 kJ/mol   barrier 337 ± 2 kJ/mol


CC(C)/C(N)=C\C(=S)Br
1. CC(C)C1(N)C=C(Br)S1; energy change +51 ± 3 kJ/mol   barrier 77 ± 3 kJ/mol  (ring closure (ring of 4))
2. CC(C)=C(N)/C=C(\S)Br; energy change +47 ± 3 kJ/mol   barrier 106 ± 3 kJ/mol  ([1,5] hydrogen shift)
3. CC(C)C(=N)CC(=S)Br; energy change +29 ± 3 kJ/mol   barrier 237 ± 3 kJ/mol  ([1,3] hydrogen shift)
4. C/C=C(N)/C=C(/Br)SC; energy change +47 ± 3 kJ/mol   barrier 274 ± 3 kJ/mol  ([1,5] shift of a group)
5. C/C=C(N)\C=C(\Br)SC; energy change +59 ± 3 kJ/mol   barrier 296 ± 3 kJ/mol  ([1,5] shift of a group)


C[C@@H](CN)[C@@](C)(S)SO
1. CC(=S=O)C(C)CN.S; energy change +45 ± 3 kJ/mol   barrier 137 ± 3 kJ/mol  (loss of hydrogen sulfide)
2. CC(CN)C(C)(S)[SH]=O; energy change +46 ± 3 kJ/mol   barrier 138 ± 3 kJ/mol
3. C=C(S)C(C)CN.OS; energy change +104 ± 3 kJ/mol   barrier 255 ± 9 kJ/mol
4. C/C(S)=C(/C)CN.OS; energy change +101 ± 3 kJ/mol   barrier 257 ± 9 kJ/mol
5. CC(=S)SO.CCCN; energy change +29 ± 3 kJ/mol   barrier 299 ± 3 kJ/mol


C=C(F)C(CC)OC
1. C=O.CC/C=C(/C)F; energy change +33 ± 2 kJ/mol   barrier 209 ± 2 kJ/mol  (loss of formaldehyde)
2. C=O.CC/C=C(\C)F; energy change +38 ± 2 kJ/mol   barrier 218 ± 2 kJ/mol  (loss of formaldehyde)
3. C=C(F)/C=C/C.CO; energy change +54 ± 2 kJ/mol   barrier 295 ± 2 kJ/mol  (loss of methanol)
4. C#CC(CC)OC.F; energy change +117 ± 2 kJ/mol   barrier 316 ± 2 kJ/mol  (loss of hydrogen fluoride)
5. C=C=C(CC)OC.F; energy change +99 ± 2 kJ/mol   barrier 334 ± 2 kJ/mol  (loss of hydrogen fluoride)
6. CO[C@@H]1[C@H](C)[C@@]1(C)F; energy change +35 ± 2 kJ/mol   barrier 351 ± 9 kJ/mol


CC1NC1=S.O=C=C1C2CN12
1. C[C@@H]1N=C1S/C(O)=C1/[C@@H]2CN12; energy change -95 ± 3 kJ/mol   barrier 11 ± 3 kJ/mol  (addition)


C=NC(=C)[SiH](C)SC
1. CS[SiH](C)C1=NCC1; energy change +20 ± 2 kJ/mol   barrier 171 ± 2 kJ/mol  (ring closure (ring of 4))
2. C=C1N(C)[S+]([CH2-])[SiH]1C; energy change +227 ± 2 kJ/mol   barrier 251 ± 3 kJ/mol
3. C=NC(=C)[SiH]=C.CS; energy change +290 ± 2 kJ/mol   barrier 317 ± 2 kJ/mol  (loss of methanethiol)
4. C=N[C@@]1(C)C[Si@H]1SC; energy change +96 ± 2 kJ/mol   barrier 328 ± 9 kJ/mol